Computed reactions, easiest found (gas phase, electronic energies; products apart; closed-shell steps only)

reaction, barrier, reaction energy (kcal/mol)
COC(CC(N)=O)(OC)C(C)=O >> COC(CC(=N)O)(OC)C(C)=O  47.0 ± 0.8  13.5 ± 0.8
COC(CC(N)=O)(OC)C(C)=O >> COC1(OC)C=C(N)OC1(C)O  48.8 ± 0.9  15.4 ± 0.9
COC(CC(N)=O)(OC)C(C)=O >> CO.CO/C(=C/C(N)=O)C(C)=O  66.5 ± 0.9  19.4 ± 0.8
COC(CC(N)=O)(OC)C(C)=O >> C=C(O)C(CC(N)=O)(OC)OC  71.8 ± 0.8  14.6 ± 0.8
COC(CC(N)=O)(OC)C(C)=O >> COC(/C=C(\[NH3+])[O-])(OC)C(C)=O  79.3 ± 0.8  33.8 ± 0.8
COC(CC(N)=O)(OC)C(C)=O >> COC(C)(OC)C(C)=O.N=C=O  89.1 ± 0.8  16.3 ± 0.8
COC(CC(N)=O)(OC)C(C)=O >> COC1(OC)CC(=O)NOC1C  125.0 ± 0.8  42.6 ± 0.8
COC(CCC#N)(OC)C1CCC1 >> C=C(CC)C(CCC#N)(OC)OC  87.3 ± 2.2  -4.0 ± 0.9
COC(CC(C)=O)(OC)C1CO1 >> COC(CC=O)(CC(C)=O)OC  65.0 ± 2.1  -21.1 ± 0.5
COC(CC(C)=O)(OC)C1CO1 >> COC(CC(C)=O)(OC)C(C)=O  65.2 ± 2.1  -28.1 ± 0.5
COC(CC(C)=O)(OC)C1CO1 >> COC(/C=C(\C)O)(OC)C1CO1  66.5 ± 0.5  10.7 ± 0.5
COC(CC(C)=O)(OC)C1CO1 >> CO[C@]1([C@@H]2CO2)C[C@@](C)(O)CO1  75.5 ± 0.5  -11.8 ± 0.5
COC(CC(C)=O)(OC)C1CO1 >> C=O.CO[C@H](CC(C)=O)[C@H]1CO1  81.4 ± 0.5  14.2 ± 0.5
COC(CC(C)=O)(OC)C1CO1 >> COC1(OC)CC(=O)CC1CO  89.3 ± 0.5  -27.6 ± 0.5
COC(CC(C)=O)(OC)C1CO1 >> C=C=O.COC(C)(OC)C1CO1  95.0 ± 0.5  25.2 ± 0.5
COC(CC(C)=O)(OC)C1CO1 >> C1CO1.COC(=CC(C)=O)OC  95.2 ± 0.5  19.2 ± 0.5
CC#CC(C)(OC)OC >> C=O.CC=C=C(C)OC  45.6 ± 0.4  13.6 ± 0.4
CC#CC(C)(OC)OC >> C=C(C#CC)OC.CO  65.3 ± 0.4  18.2 ± 0.4
CC#CC(C)(OC)OC >> C=C=C=C(C)OC.CO  68.4 ± 0.4  25.0 ± 0.4
CC#CC(C)(OC)OC >> C#CC.C=C(OC)OC  70.7 ± 0.4  24.2 ± 0.4
CC#CC(C)(OC)OC >> C=O.COC1(C)C=C1C  73.5 ± 0.4  30.7 ± 0.4
CC#CC(C)(OC)OC >> COC(=C=C(C)C)OC  81.2 ± 2.0  2.6 ± 0.4
COC(COC(F)(F)F)OC >> COCC(OC)OC(F)(F)F  64.1 ± 0.8  0.7 ± 0.8
COC(COC(F)(F)F)OC >> CO.CO/C=C/OC(F)(F)F  70.7 ± 0.8  23.8 ± 0.8
COC(COC(F)(F)F)OC >> C=C(OC)OC.OC(F)(F)F  71.9 ± 0.8  10.8 ± 0.8
COC(COC(F)(F)F)OC >> COC.O=CCOC(F)(F)F  79.2 ± 0.8  14.4 ± 0.8
COC(COC(F)(F)F)OC >> C.COC(=O)COC(F)(F)F  88.9 ± 2.1  -16.5 ± 0.8
C#CCC(F)(OC)OC >> C#CC=C(OC)OC.F  43.5 ± 0.6  20.1 ± 0.6
C#CCC(F)(OC)OC >> C#C/C=C(\F)OC.CO  69.3 ± 0.6  29.2 ± 0.6
C#CCC(F)(OC)OC >> C#CCC(=O)OC.CF  75.2 ± 0.6  1.6 ± 0.6
C#CCC(F)(OC)OC >> C=C=CC.COC(=O)F  89.4 ± 0.7  -11.0 ± 0.6
COC(Cc1ccccc1)OC >> C=O.COCCc1ccccc1  87.9 ± 0.6  17.1 ± 0.5
COC(Cc1ccccc1)OC >> C.COC(=O)Cc1ccccc1  106.0 ± 0.5  -19.2 ± 0.5
COC(C)(C=O)OC >> C=O.CO/C(C)=C/O  57.0 ± 0.3  23.3 ± 0.3
COC(C)(C=O)OC >> C=C(C=O)OC.CO  63.9 ± 0.3  17.7 ± 0.3
COC(C)(C=O)OC >> C=O.[CH2-]/[O+]=C(/C)OC  71.8 ± 0.3  76.7 ± 0.3
COC(C)(C=O)OC >> CC(=O)C=O.COC  74.5 ± 0.3  9.8 ± 0.3
COC(C)(C=O)OC >> CO.COC(C)=C=O  74.6 ± 0.3  31.1 ± 0.3
COC(C)(C=O)OC >> COC1(OC)CC1O  82.3 ± 2.0  19.1 ± 0.3
COC(C)(C=O)OC >> CO[C@]1(C)OC[C@@H]1O  88.6 ± 0.3  1.6 ± 0.3
C=CC(CO)(OC)OC >> C/C=C(/CO)OC.C=O  45.8 ± 0.4  14.9 ± 0.4
C=CC(CO)(OC)OC >> C=O.CC=C(OC)OC  49.9 ± 0.4  17.9 ± 0.4
C=CC(CO)(OC)OC >> COC/C=C(\CO)OC  70.1 ± 0.4  4.3 ± 0.4
C=CC(CO)(OC)OC >> C=C=C(CO)OC.CO  71.3 ± 0.4  33.0 ± 0.4
C=CC(CO)(OC)OC >> COC1(OC)COC1C  71.5 ± 0.4  4.5 ± 0.4
C=CC(CO)(OC)OC >> COC1(OC)CCOC1  74.7 ± 0.4  -8.9 ± 0.4
C=CC(CO)(OC)OC >> C=CC(=O)CO.COC  75.1 ± 0.4  5.8 ± 0.4
C=CC(CO)(OC)OC >> C=C/C(=C\O)OC.CO  76.4 ± 0.4  18.8 ± 0.4
C=CC(CO)(OC)OC >> C=CC(O)(COC)OC  91.2 ± 0.4  -0.4 ± 0.4
C=CC(CO)(OC)OC >> C=CC(OC)OC.C=O  100.3 ± 0.4  21.5 ± 0.4
COCCC(CC(=O)O)(OC)OC >> C=CC(CC(=O)O)(OC)OC.CO  74.5 ± 0.5  19.0 ± 0.6
COCCC(CC(=O)O)(OC)OC >> COCCC(C=C=O)(OC)OC.O  77.9 ± 0.5  38.2 ± 0.5
COCCC(CC(=O)O)(OC)OC >> COCCC1(OC)CC(O)(O)CO1  84.0 ± 0.5  3.8 ± 0.5
COCCC(CC(=O)O)(OC)OC >> COCCC(CO)(OC)OC.[C-]#[O+]  112.4 ± 0.5  32.0 ± 0.5
COC(CCO)OC >> CO.CO/C=C/CO  68.4 ± 0.3  20.9 ± 0.3
COC(CCO)OC >> C=CC(OC)OC.O  70.1 ± 0.3  13.8 ± 0.3
COC(CCO)OC >> COC.O=CCCO  78.0 ± 0.3  11.2 ± 0.3
COC(CCO)OC >> C.C=O.O=CCCO  91.7 ± 0.4  15.0 ± 0.3
COC(CCO)OC >> COC(CC=O)OC.[H][H]  93.2 ± 0.4  25.8 ± 0.3
COC(CCO)OC >> C=O.COC(C)OC  94.2 ± 0.4  18.6 ± 0.3
COC(CCO)OC >> C.COC(=O)CCO  97.5 ± 0.3  -21.4 ± 0.3
COC(Cc1ccc(F)cc1)OC >> C.COC(=O)Cc1ccc(F)cc1  87.0 ± 2.2  -19.1 ± 0.9
COC(Cc1ccc(F)cc1)OC >> C=O.COCCc1ccc(F)cc1  92.5 ± 2.2  17.2 ± 0.9